Computed reactions and their energies (gas phase, electronic energies; products apart; closed-shell steps only; ±0.6 kcal/mol)

reaction, reaction energy (kcal/mol)
CC1(C)CCOCN1 -> C=NC(C)(C)CCO | 13.0
CC1(C)CCOCN1 -> C.C=C1CCOCN1 | 21.4
CC1(C)CCOCN1 -> CCC(C)(C)NC=O | -15.6
CC1(C)CCOCN1 -> C.CC1=NCOCC1 | 13.2
CC1(C)CCOCN1 -> C.CC1=CCOCN1 | 17.4
CC1(C)CCOCN1 -> CCOCN=C(C)C | 14.5
CC1(C)CCOCN1 -> CC1CCOCNC1 | 7.2
N[Si@@H]1NC[C@H]1[C@]1(F)[BH2-][OH+]1 -> F.N[Si@@H]1NC[C@H]1C1=[O+][BH2-]1 | 2.8
N[Si@@H]1NC[C@H]1[C@]1(F)[BH2-][OH+]1 -> N[Si@@H]1NC[C@H]1[C@]1(F)BO1.[H][H] | 8.7
N[Si@@H]1NC[C@H]1[C@]1(F)[BH2-][OH+]1 -> N[Si@@H]1NCC[C@]2(F)[BH2-][O+]12 | -43.6
CC/C(=C/Br)C(C)=S -> CCC1=C(C)SC1Br | -2.5
CC/C(=C/Br)C(C)=S -> C=C(S)/C(=C\Br)CC | 3.3
CC/C(=C/Br)C(C)=S -> C=C.CC(S)=C=CBr | 42.2
CC/C(=C/Br)C(C)=S -> CC/C(CBr)=C1/CS1 | 5.3
CC[C@@]1(C)CNC[C@]1(O)S -> CCC1(C)CNCC1=S.O | 7.4
CC[C@@]1(C)CNC[C@]1(O)S -> CCC1(C)CNCC1=O.S | 6.0
CC[C@@]1(C)CNC[C@]1(O)S -> CCC(C)(CNC)C(O)=S | 0.1
OCONC(F)=S -> N=C(F)S.O=CO | -39.9
OCONC(F)=S -> OCO/N=C(\F)S | 3.9
OCONC(F)=S -> FC1(S)NOCO1 | 1.4
OCONC(F)=S -> C=O.ONC(F)=S | 15.6
OCONC(F)=S -> F.OCON=C=S | 12.7
OCONC(F)=S -> F.S=C1NOCO1 | 0.7
OCONC(F)=S -> [O-][NH+](CO)C(F)=S | 28.8
C/C(O)=C(/C)OC(C)S -> CC(=O)C(C)O.CC=S | 2.3
C/C(O)=C(/C)OC(C)S -> C/C(O)=C(/C)O.CC=S | 16.0
C/C(O)=C(/C)OC(C)S -> C=CO/C(C)=C(\C)O.S | 21.0
C/C(O)=C(/C)OC(C)S -> C=C=C(C)O.CC(O)S | 30.3
C/C(O)=C(/C)OC(C)S -> C.C/C(O)=C(/C)OC=S | 10.1